Loss of hydrogen cyanide: 5 computed examples (gas phase, no zero-point energy; products apart; closed-shell steps only; from a machine-learned potential, ±3 kJ/mol)

reaction energy, barrier in kJ/mol
C=CC(N)(N)C=N | C#N.CC=C(N)N | 4 | 174
N=CC1(/N=C/O)COCC1=O | C#N.[O-]C1=C(/[NH+]=C/O)COC1 | 165 | 199
C=NO/C(O)=N/C(O)Cl | C#N.O=C(O)NC(O)Cl | -208 | 113
C=NO/C(O)=N/C(O)Cl | C#N.OC(O)=NC(O)Cl | -141 | 219
N=CC1(/N=C/O)COCC1=O | C#N.O=C1COC/C1=N\CO | 102 | 245